Calculated reactions (gas phase, no zero-point energy; closed-shell steps only)

C/N=C1\C[C@:1]2(Cl)[CH2:2][C@H:3]1[CH2:4]2 → C/N=C(\C[C:1](Cl)=[CH2:4])[CH:3]=[CH2:2] (rearrangement): broken C1–C2, C3–C4; barrier 61.1 ± 2.1 kcal/mol

C/N=C1\C[C@]2(Cl)[CH2:1][C@H:2]1[CH2:3]2 → C/N=C1\CC(Cl)([CH3:1])[CH:3]=[CH:2]1 (rearrangement): broken C1–C2, C3–H4; formed C1–H4; barrier 65.3 ± 2.1 kcal/mol

C/N=C1/[C@@H]2C[C@:2](Cl)([CH2:1]1)[CH2:3]2 → C/N=C1/C([CH3:3])C[C:2](Cl)=[CH:1]1 (rearrangement): broken C1–H4, C2–C3; formed C3–H4; barrier 69.3 ± 2.1 kcal/mol

C/[N:1]=C1\C[C@]2(Cl)C[C@H:2]1C2 → C[NH:1]C1=[C:2]2CC(Cl)(C1)C2 ([1,3] hydrogen shift): broken C2–H3; formed N1–H3; barrier 77.4 ± 0.6 kcal/mol